Easiest reactions found, calculated (electronic energies, gas phase; reactants and products apart; closed-shell steps only)

{"reactant": "C=C(C=O)C(=C)PC", "reactions_kcal_mol": [{"product": "CPC1=C(C=O)CC1", "barrier": 41.9, "reaction_energy": 5.5, "error": 0.6, "type": "ring closure (ring of 4)"}, {"product": "C=C1COP(C)C1=C", "barrier": 65.5, "reaction_energy": -17.9, "error": 0.6}, {"product": "C=[PH]=C(C)C(=C)C=O", "barrier": 72.5, "reaction_energy": 36.2, "error": 2.1, "type": "[1,4] hydrogen shift"}, {"product": "C=C1PCC/C1=C\\O", "barrier": 76.2, "reaction_energy": -9.2, "error": 0.7}, {"product": "C=C1C(=C)P(C)C1O", "barrier": 79.5, "reaction_energy": 6.4, "error": 0.6}]}
{"reactant": "C=C=C=C(C)C(F)SC(=N)Cl", "reactions_kcal_mol": [{"product": "C=C=C(NC(=S)Cl)/C(C)=C/F", "barrier": 32.0, "reaction_energy": -14.3, "error": 0.8, "type": "[3,3] sigmatropic shift"}, {"product": "C=C=C1C(=C)[C@@H](F)S[C@]1(N)Cl", "barrier": 50.7, "reaction_energy": -19.0, "error": 0.8}, {"product": "C=C(C#CC)C(F)SC(=N)Cl", "barrier": 61.8, "reaction_energy": -13.2, "error": 0.8, "type": "[1,5] hydrogen shift"}, {"product": "CC#C/C(C)=C(/F)SC(=N)Cl", "barrier": 62.5, "reaction_energy": -14.1, "error": 0.8, "type": "[1,5] hydrogen shift"}, {"product": "C=C=C=C(C)C(F)S.N#CCl", "barrier": 65.5, "reaction_energy": 18.4, "error": 0.8}]}
{"reactant": "CN(O)C(C)(Cl)C=N", "reactions_kcal_mol": [{"product": "CN([O-])C(C)(Cl)C=[NH2+]", "barrier": 28.7, "reaction_energy": 28.2, "error": 0.6, "type": "[1,5] hydrogen shift"}, {"product": "C=C(C=N)N(C)O.Cl", "barrier": 31.8, "reaction_energy": 16.8, "error": 0.6, "type": "loss of hydrogen chloride"}, {"product": "C/C(Cl)=C/N.C=NO", "barrier": 53.1, "reaction_energy": 10.5, "error": 0.6}, {"product": "C=NC(C)(Cl)C=N.O", "barrier": 62.6, "reaction_energy": -21.2, "error": 0.6, "type": "loss of water"}]}
{"reactant": "C=NCC(C)C(=C)[SiH3]", "reactions_kcal_mol": [{"product": "C=NCC/C([SiH3])=C/C", "barrier": 29.1, "reaction_energy": -0.5, "error": 0.6, "type": "[3,3] sigmatropic shift"}, {"product": "C=NCC/C([SiH3])=C\\C", "barrier": 30.5, "reaction_energy": -1.3, "error": 0.6, "type": "[3,3] sigmatropic shift"}, {"product": "C=CC(=C)[SiH3].C=NC", "barrier": 57.3, "reaction_energy": 22.3, "error": 0.6}, {"product": "C=C(C)C(=C)[SiH3].C=N", "barrier": 66.2, "reaction_energy": 18.5, "error": 0.6}]}
{"reactant": "C=C1C/C1=C/C.CSCC(=O)S", "reactions_kcal_mol": [{"product": "C=C1CC1(CC)O/C(S)=C/SC", "barrier": 40.2, "reaction_energy": -5.1, "error": 0.8, "type": "addition"}]}
{"reactant": "CC1(PCl)COC1", "reactions_kcal_mol": [{"product": "CC1=COC1.PCl", "barrier": 58.0, "reaction_energy": 32.3, "error": 0.5}, {"product": "C=C(C)COPCl", "barrier": 58.4, "reaction_energy": -22.3, "error": 0.5}, {"product": "CC1(Cl)COCP1", "barrier": 62.3, "reaction_energy": -3.0, "error": 0.5}, {"product": "C=C(C)PCl.C=O", "barrier": 66.5, "reaction_energy": 8.2, "error": 0.5, "type": "retro-[2+2] cycloaddition"}, {"product": "C.ClP=C1COC1", "barrier": 93.4, "reaction_energy": 19.7, "error": 2.1, "type": "loss of methane"}]}
{"reactant": "C/C=C/B(CS)COC", "reactions_kcal_mol": [{"product": "CCC1[S+]2C[B-]12COC", "barrier": 43.2, "reaction_energy": -4.4, "error": 0.7}, {"product": "C=[S+][BH-](/C=C/C)COC", "barrier": 43.6, "reaction_energy": 27.5, "error": 0.6}, {"product": "CC1COCB(CS)C1", "barrier": 81.6, "reaction_energy": -13.5, "error": 0.6}]}
{"reactant": "C/C=C(\\C)N(C)C(O)CC", "reactions_kcal_mol": [{"product": "C/C=C(\\C)NC.CCC=O", "barrier": 39.7, "reaction_energy": 10.2, "error": 0.7}, {"product": "C/C=C(\\C)N(C)C=O.CC", "barrier": 76.9, "reaction_energy": -3.0, "error": 0.7, "type": "loss of ethane"}]}